Isomers, calculated energies in kcal/mol (electronic energies, gas phase; best shapes found; machine-learned potential)

isomer,energy
C=C/C=C(\C)C(C)(C)N,0.0
C=C(/C=C/C)C(C)(C)N,1.2 ± 0.6
C/C=C/C1(C)NC1(C)C,9.4 ± 0.6

---

isomer,energy
C=CCC(=C)C(C)=O,0.0
C=C/C=C(\C)C(=C)O,5.0 ± 0.3
C=CCC1(C)CC1=O,25.1 ± 0.3
CC12C=C1OCCC2,47.2 ± 0.3
C=CCOC1=C(C)C1,56.4 ± 0.3

---

isomer,energy
O=Cc1ccc(CCl)[nH]1,0.0
O=CC1=NC(CCl)C=C1,20.9 ± 0.6
O=CC1C=CC(CCl)=N1,23.1 ± 0.6
N=C(C=C=CC=O)CCl,49.7 ± 0.6

---

isomer,energy
C/N=C1\S/C(=N/N)C(=O)C1C,0.0
C/N=C1\SC(N=N)=C(O)C1C,12.3 ± 0.8
CN=C=C(C)C(=O)/C(S)=N\N,29.5 ± 0.8
C=C/C(=N/C)S/C(C=O)=N/N,31.3 ± 0.8
C=C/C(=N/C)SC(=C=O)NN,50.5 ± 0.8

---

isomer,energy
C/C(C=N)=C/C(=N)N,0.0
C/C(C=N)=C\C(=N)N,1.4 ± 0.6
CC1=CNC1C(=N)N,17.4 ± 0.6

---

isomer,energy
CC(=O)Nc1ccc(S)[nH]1,0.0
C/C([O-])=N/C1C=CC(S)=[NH+]1,47.6 ± 0.7
CC([O-])/N=C1\C=CC(S)=[NH+]1,72.2 ± 2.1

---

isomer,energy
B/C(C(=O)C(C)C)=C(/C)N,0.0
BC1=C(C(C)C)OCC1N,9.7 ± 0.7
BC(C(=C)N)C(=O)C(C)C,15.6 ± 0.7
B/C(C=N)=C(/OC)C(C)C,31.9 ± 0.7
B[C@@H]1[C@@H]2CO[C@@]1(C(C)C)N2,40.6 ± 0.7
[BH2-]=C1C(=C(C)C)OCC1[NH3+],48.0 ± 0.7

---

isomer,energy
CCc1ccc[nH]1,0.0
CCC1=NCC=C1,11.8 ± 0.5
CCC1C=CC=N1,15.3 ± 0.5
C/C=C1/C=CCN1,19.7 ± 0.5
C1=CC2(CC2)NC1,36.9 ± 0.5

---

isomer,energy
C/C=C1/CCCSB1C,0.0
C=CC1CCCSB1C,3.6 ± 0.6
CC[C@@]12CC[C@@H]1SB2C,20.9 ± 0.6
C/C=C1/CCC=[S+][BH-]1C,40.4 ± 0.6
CCC1=[B-](C)[S+]=CCC1,40.7 ± 2.1

---

isomer,energy
CN1COC=C(CBr)C1,0.0
CN(C)C/C(C=O)=C/Br,10.4 ± 0.6
CN(C)CC1=COC1Br,34.9 ± 0.6